Computed reactions, easiest found (gas phase, no zero-point energy; relative to separate molecules; products apart, ions in contact; closed-shell steps only; machine-learned potential)

reaction, barrier, reaction energy (kcal/mol)
C=C(CCC)/C(N)=C/C>>C=C.C=C(C)/C(N)=C/C  60.6 ± 0.7  24.9 ± 0.6
C=C(CCC)/C(N)=C/C>>C=C/C(N)=C(\C)CCC  72.1 ± 0.6  1.2 ± 0.6
C=C(CCC)/C(N)=C/C>>CCC(N)=C1CCCC1  74.2 ± 2.1  -13.1 ± 0.6
C=C(CCC)/C(N)=C/C>>CCC[C@H]1C[C@H](C)C1=N  84.9 ± 2.1  3.1 ± 0.6
FCCS.[CH2-][S+](C)C>>C[S+](C)C.FCC[S-]  -1.8 ± 0.6  -13.8 ± 0.6
FCCS.[CH2-][S+](C)C>>C.C=[S+]C.FCC[S-]  35.5 ± 0.6  10.5 ± 2.1